Computed reactions, easiest found (gas phase, no zero-point energy; products apart)

Reactant: C=CC(C)(SC)C(C)=C(C)C
Product: C/C=C(\C)C(C)=C(C)C.C=S
Barrier: 38.9 ± 0.8 kcal/mol
Reaction energy: 18.1 ± 0.8 kcal/mol

Reactant: C=CC(C)(SC)C(C)=C(C)C
Product: C/C=C(/C)SC.C=C=C(C)C
Barrier: 69.7 ± 0.8 kcal/mol
Reaction energy: 25.6 ± 0.8 kcal/mol

Reactant: C=CC(C)(SC)C(C)=C(C)C
Product: CC(C)=C(C)C1(C)CCCS1
Barrier: 72.3 ± 2.1 kcal/mol
Reaction energy: -21.4 ± 0.8 kcal/mol